Calculated start, saddle point and product (electronic energies, gas phase; ±3 kJ/mol)

CC(O)ON(O)CC=O → C=NOC(C)O.O=CO (loss of formic acid)

Reactant (Å):
C 1.2 2.4 -0.1
C 0.4 1.3 0.6
O 1.2 0.9 1.7
O 0.1 0.3 -0.3
N -1.1 -0.4 0.1
O -0.8 -1.2 1.2
C -1.3 -1.3 -1.0
C -0.2 -2.3 -1.2
O -0.3 -3.3 -1.9
H 2.1 1.9 -0.5
H 0.7 2.8 -0.9
H 1.5 3.1 0.6
H -0.5 1.7 1.0
H 0.7 0.1 2.1
H -1.5 -0.9 1.8
H -2.2 -1.8 -0.8
H -1.3 -0.7 -1.9
H 0.8 -2.2 -0.6

Transition state (Å), 149 kJ/mol above it:
C 1.0 2.6 0.1
C 0.3 1.4 0.6
O 1.2 0.6 1.4
O -0.0 0.6 -0.6
N -1.1 -0.1 -0.3
O -0.3 -1.6 1.1
C -1.2 -1.2 -1.2
C -0.2 -2.3 -0.6
O -0.6 -3.4 -0.6
H 1.9 2.3 -0.4
H 0.4 3.2 -0.5
H 1.3 3.2 1.0
H -0.6 1.6 1.1
H 0.7 -0.2 1.6
H -1.2 -1.8 1.4
H -2.2 -1.6 -1.3
H -0.8 -0.9 -2.2
H 0.8 -1.9 -0.7

Product (Å), at -165 kJ/mol:
C 1.1 2.6 -0.1
C 0.2 1.5 0.3
O 0.9 0.6 1.1
O -0.3 0.9 -0.9
N -1.2 -0.1 -0.6
O -0.0 -2.1 1.7
C -1.6 -0.7 -1.6
C 0.3 -2.6 0.5
O -0.3 -3.5 -0.1
H 2.0 2.2 -0.7
H 0.6 3.3 -0.8
H 1.4 3.1 0.8
H -0.7 1.8 0.8
H 0.3 -0.0 1.5
H -0.7 -2.7 2.0
H -2.4 -1.5 -1.5
H -1.2 -0.5 -2.6
H 1.1 -2.0 0.1

Changing bonds at start, saddle and product (Å; atoms numbered as listed): N5-O6 1.46, 2.13, 3.34; C7-C8 1.52, 1.62, 3.41; O6-C8 2.75, 1.83, 1.35